Computed reactions, easiest found (gas phase, electronic energies; relative to separate molecules; products apart, ions in contact; closed-shell steps only)

Reactions of Cl.N#CCC1CO1
* N#CCC(O)CCl, ΔE = -137 ± 2 kJ/mol; barrier 148 ± 2 kJ/mol
* N=C(Cl)CC1CO1, ΔE = -18 ± 2 kJ/mol; barrier 149 ± 2 kJ/mol
* COC(Cl)CC#N, ΔE = -97 ± 2 kJ/mol; barrier 244 ± 2 kJ/mol
* N#CCCOCCl, ΔE = -93 ± 2 kJ/mol; barrier 259 ± 2 kJ/mol

---

Reactions of FC(F)(F)OC1CO1.NO
* C=C([O-])OC(F)(F)F.[NH3+]O, ΔE = -53 ± 3 kJ/mol; barrier 216 ± 9 kJ/mol

---

Reactions of ClC1CO1.NN
* NNCC(O)Cl, ΔE = -154 ± 2 kJ/mol; barrier 165 ± 2 kJ/mol
* NNC(Cl)CO, ΔE = -167 ± 2 kJ/mol; barrier 216 ± 2 kJ/mol

---

Reactions of O.O=C(O)C1CO1
* OC(O)(O)C1CO1, ΔE = 1 ± 1 kJ/mol; barrier 163 ± 1 kJ/mol

---

Reactions of C#C[C@H]1O[C@@H]1NC(C)=O
* C#CC(O)/C=N/C(C)=O, ΔE = -18 ± 3 kJ/mol; barrier 174 ± 3 kJ/mol
* C#C[C@H]1O[C@@H]1/N=C(\C)O, ΔE = 42 ± 3 kJ/mol; barrier 191 ± 3 kJ/mol
* C#CC(=C\[O-])/[NH+]=C(/C)O, ΔE = 55 ± 3 kJ/mol; barrier 296 ± 3 kJ/mol
* C=C=CC(=O)NC(C)=O, ΔE = -157 ± 3 kJ/mol; barrier 306 ± 3 kJ/mol

---

Reactions of O=CSC1CN1
* O=CNCC=S, ΔE = -97 ± 2 kJ/mol; barrier 120 ± 2 kJ/mol
* N=CCOC=S, ΔE = -23 ± 2 kJ/mol; barrier 203 ± 2 kJ/mol
* S=COC1CN1, ΔE = 36 ± 2 kJ/mol; barrier 246 ± 2 kJ/mol
* C/N=C/SC=O, ΔE = -55 ± 2 kJ/mol; barrier 267 ± 2 kJ/mol
* O[C@H]1S[C@@H]2CN12, ΔE = 56 ± 2 kJ/mol; barrier 284 ± 2 kJ/mol
* C=NCSC=O, ΔE = -44 ± 2 kJ/mol; barrier 296 ± 2 kJ/mol
* C1=CN1.OC=S, ΔE = 274 ± 2 kJ/mol; barrier 324 ± 2 kJ/mol

---

Reactions of O=[O+][O-].c1ccc(C2CO2)cc1
* C1=C[C@H]2OOO[C@@]2([C@@H]2CO2)C=C1, ΔE = -94 ± 2 kJ/mol; barrier 52 ± 2 kJ/mol
* C1=C[C@H]2OOO[C@@]2([C@H]2CO2)C=C1, ΔE = -93 ± 2 kJ/mol; barrier 54 ± 2 kJ/mol
* C1=C[C@H]2OOO[C@H]2C=C1[C@H]1CO1, ΔE = -90 ± 2 kJ/mol; barrier 55 ± 2 kJ/mol
* OOOC1(c2ccccc2)CO1, ΔE = -210 ± 2 kJ/mol; barrier 92 ± 9 kJ/mol
* OOO[C@H]1O[C@H]1c1ccccc1, ΔE = -205 ± 2 kJ/mol; barrier 118 ± 9 kJ/mol
* OOOc1cccc(C2CO2)c1, ΔE = -188 ± 2 kJ/mol; barrier 140 ± 9 kJ/mol
* c1ccc(C2OCOOO2)cc1, ΔE = -289 ± 2 kJ/mol; barrier 159 ± 9 kJ/mol

---

Reactions of FC(F)[C@H]1O[C@@H]1OC(F)(F)F
* O=CC(OC(F)(F)F)C(F)F, ΔE = -64 ± 3 kJ/mol; barrier 268 ± 3 kJ/mol
* O=C(CC(F)F)OC(F)(F)F, ΔE = -155 ± 3 kJ/mol; barrier 281 ± 9 kJ/mol
* FC(F)[C@H]1O[C@@H]1F.O=C(F)F, ΔE = 39 ± 3 kJ/mol; barrier 286 ± 3 kJ/mol
* OC(C=C(F)F)OC(F)(F)F, ΔE = -46 ± 3 kJ/mol; barrier 323 ± 3 kJ/mol
* F[C@@H]1[C@@H](OC(F)(F)F)O[C@@H]1F, ΔE = -17 ± 3 kJ/mol; barrier 324 ± 3 kJ/mol
* F.F/C=C1/OC1OC(F)(F)F, ΔE = 150 ± 3 kJ/mol; barrier 351 ± 3 kJ/mol

---

Reactions of C/C=C/OC1(Cl)NNS1
* C/C=C/OC1=NNS1.Cl, ΔE = -2 ± 3 kJ/mol; barrier 50 ± 3 kJ/mol
* C/C=C/OC([S-])(Cl)[NH+]=N, ΔE = 13 ± 3 kJ/mol; barrier 116 ± 9 kJ/mol
* C/C=C/O/C(Cl)=[NH+]\N[S-], ΔE = 82 ± 3 kJ/mol; barrier 135 ± 9 kJ/mol
* CCC=O.ClC1=NNS1, ΔE = -23 ± 3 kJ/mol; barrier 145 ± 3 kJ/mol

---

Reactions of CCO.O=C(O)C1CO1
* CCOC(O)(O)C1CO1, ΔE = -15 ± 2 kJ/mol; barrier 158 ± 2 kJ/mol
* CCOC(=O)C1CO1.O, ΔE = -19 ± 2 kJ/mol; barrier 197 ± 2 kJ/mol

---

Reactions of C=CCC1CO1.CP(C)C
* C=CCC1CP(C)(C)(C)O1, ΔE = -109 ± 3 kJ/mol; barrier 237 ± 9 kJ/mol

---

Reactions of C1CC1C1CO1.C=CN(C)C
* C[C@H](N(C)C)[C@]1(C2CC2)CO1, ΔE = -93 ± 3 kJ/mol; barrier 268 ± 3 kJ/mol
* C[C@H]([C@@H]1C[C@@H]1[C@@H]1CO1)N(C)C, ΔE = -73 ± 3 kJ/mol; barrier 295 ± 3 kJ/mol